Ring closure (ring of 5), calculated (gas phase, no zero-point energy; closed-shell steps only)

(barrier; kcal/mol)
C#CCCC(=C)[O-]>>[CH-]=C1CCC(=C)O1  19.3 ± 0.3
C#CC/C=C(/C)[O-]>>[CH-]=C1CC=C(C)O1  21.8 ± 0.3
C#CCC(=C)[O-]>>C=C1C[C-]=CO1  22.3 ± 0.2
C#CC/C([O-])=C\c1ccc(Cl)cc1>>Clc1ccc(/C=C2\C[C-]=CO2)cc1  23.3 ± 0.9
CC#C/C=C(\[O-])CCC(C)=O>>CC(=O)CCc1c[c-]c(C)o1  26.2 ± 0.5
C#C/C=C(\[O-])COc1ccccc1>>[c-]1coc(COc2ccccc2)c1  29.7 ± 0.5
C#CCC(=C)[O-]>>O=C1C[C-]=CC1  33.0 ± 0.3
[O-]/C(=C\c1ccc(Cl)cc1)Cc1cccs1>>ClC1=CC2OC(Cc3cccs3)=C[C-]2C=C1  46.7 ± 1.1
C=C/C=C(\[O-])CC>>CCC1=C[CH-]CO1  50.7 ± 0.3
C=C(C)/C=C(/C)[O-]>>CC1=C[C-](C)CO1  51.6 ± 0.4
C/C([O-])=C/c1ccncc1>>CC1=CC2=C[CH-]N=CC2O1  52.3 ± 0.8
C=C([O-])CC#N>>O=C1C[C-]=NC1  55.7 ± 0.4